Easiest reactions found, calculated (electronic energies, gas phase; products apart; from a machine-learned potential, ±0.6 kcal/mol)

reaction, barrier, reaction energy (kcal/mol)
C=C1N[C@@H]2N[C@H]1P(C)O2>>C=C1N=CNC1P(C)O  28  -8
C=C1N[C@@H]2N[C@H]1P(C)O2>>C=POC1NC=C(C)N1  35  +12
C=C1N[C@@H]2N[C@H]1P(C)O2>>CC1=N[C@@H]2N[C@H]1P(C)O2  77  -5
C=CC1(C(=C)C)NCO1>>C=CC(=N)C(=C)C.C=O  36  0
C=CC1(C(=C)C)NCO1>>C=CC(=O)C(=C)C.C=N  40  -3
C=CC1(C(=C)C)NCO1>>C#C.CC(C)=C1NCO1  72  +36